Computed reactant, transition state and product (gas phase, electronic energies; ±0.7 kcal/mol)

CC1=CC[C@@H](CCS)[C@H]1O → CC1=CC(CCS)C=C1.O (loss of water)

24
reactant, positions in Å
C 1.4 2.9 1.1
C 1.0 1.5 0.9
C 1.1 0.4 1.6
C 0.5 -0.8 1.0
C 0.2 -0.4 -0.4
C -0.9 -1.0 -1.1
C -0.8 -2.6 -1.2
S -2.2 -3.4 -2.1
C 0.2 1.1 -0.4
O -1.2 1.5 -0.2
H 0.6 3.6 1.2
H 1.9 2.9 2.1
H 2.1 3.2 0.4
H 1.6 0.4 2.6
H -0.4 -1.1 1.5
H 1.1 -1.7 1.1
H 1.2 -0.6 -1.0
H -1.1 -0.6 -2.1
H -1.9 -0.8 -0.6
H -0.7 -3.0 -0.2
H 0.1 -2.8 -1.8
H -3.1 -2.9 -1.3
H 0.6 1.6 -1.3
H -1.2 2.5 -0.1

24
transition state, 64.6 kcal/mol above the reactant
C 1.5 2.9 1.0
C 1.1 1.5 0.7
C 1.2 0.4 1.5
C 0.4 -0.7 1.0
C 0.3 -0.4 -0.5
C -0.8 -1.1 -1.3
C -0.6 -2.6 -1.3
S -1.9 -3.4 -2.3
C 0.3 1.1 -0.4
O -1.6 0.9 0.7
H 0.7 3.6 1.1
H 2.1 3.0 1.9
H 2.1 3.3 0.2
H 1.7 0.4 2.5
H -0.7 -0.1 1.2
H 0.6 -1.7 1.4
H 1.3 -0.7 -0.9
H -0.8 -0.7 -2.3
H -1.8 -0.8 -0.8
H -0.7 -3.0 -0.3
H 0.3 -2.8 -1.7
H -3.0 -3.0 -1.6
H -0.1 1.7 -1.2
H -1.5 1.7 1.2

24
product, +4.1 kcal/mol relative to the reactant
C 1.5 3.0 0.9
C 1.2 1.6 0.5
C 1.1 0.6 1.5
C 0.8 -0.6 0.8
C 0.9 -0.4 -0.7
C -0.4 -0.8 -1.4
C -0.8 -2.3 -1.3
S -2.3 -2.7 -2.0
C 1.1 1.1 -0.7
O -2.4 -0.9 1.3
H 0.7 3.5 1.5
H 2.4 3.1 1.4
H 1.6 3.7 -0.0
H 1.1 0.7 2.5
H -1.5 -0.4 1.4
H 0.7 -1.6 1.3
H 1.7 -1.0 -1.1
H -0.4 -0.5 -2.4
H -1.3 -0.2 -1.0
H -0.8 -2.6 -0.2
H -0.0 -2.9 -1.8
H -3.1 -2.1 -1.1
H 1.2 1.6 -1.7
H -3.0 -0.4 1.9

Changing bonds at start, saddle and product (Å; atoms numbered as listed): C4–H15 1.09, 1.30, 2.44; C9–O10 1.43, 2.14, 4.53; O10–H15 3.23, 1.38, 0.96